[R]CC(=O)Cl with hydroxylamine (addition): calculated barriers for 12 substituents R (gas phase, electronic energies; relative to separate molecules; closed-shell steps only; lowest routes found; from a machine-learned potential)

R = isopropenyl: C=C(C)CC(=O)Cl.NO → C=C(C)CC(O)(Cl)ON

| R | barrier (kJ/mol) | reaction energy (kJ/mol) |
|---|---|---|
| ethyl | 172 ± 2 | -40 ± 2 |
| isopropenyl | 166 ± 3 | -38 ± 3 |
| cyclopropyl | 171 ± 3 | -27 ± 3 |
| trifluoromethoxy | 148 ± 3 | -49 ± 3 |
| 4-aminophenyl | 151 ± 4 | -41 ± 4 |
| chloromethyl | 162 ± 2 | -32 ± 2 |
| carbamoyl | 133 ± 3 | -55 ± 3 |
| H | 150 ± 2 | -43 ± 2 |
| 4-methylphenyl | 150 ± 4 | -42 ± 4 |
| cyanomethyl | 167 ± 3 | -49 ± 3 |
| difluoromethyl | 151 ± 3 | -29 ± 3 |
| vinyl | 165 ± 2 | -43 ± 2 |